Easiest reactions found, calculated (electronic energies, gas phase; reactants and products apart; closed-shell steps only; from a machine-learned potential)

From C[C@H]1CCO[C@@]1(F)Cl
* CC1=C(Cl)OCC1.F, Ea = 55.1 ± 0.6 kcal/mol; ΔE = 19.6 ± 0.6 kcal/mol
* C[C@]1(Cl)CCO[C@H]1F, Ea = 69.5 ± 0.6 kcal/mol; ΔE = 0.9 ± 0.6 kcal/mol
* CC(CCF)C(=O)Cl, Ea = 74.7 ± 0.6 kcal/mol; ΔE = -3.0 ± 0.6 kcal/mol
* C=C[C@H](C)[C@](O)(F)Cl, Ea = 83.0 ± 0.6 kcal/mol; ΔE = 8.1 ± 0.6 kcal/mol
* C/C(CCO)=C(\F)Cl, Ea = 91.2 ± 0.6 kcal/mol; ΔE = 20.8 ± 0.6 kcal/mol
* C[C@]1(Cl)OCC[C@H]1F, Ea = 91.3 ± 0.6 kcal/mol; ΔE = 3.6 ± 0.6 kcal/mol

* * *

From N=C1C=C1N=O
* N=C=CC#[N+][O-], Ea = 6.3 ± 0.4 kcal/mol; ΔE = -40.3 ± 0.4 kcal/mol

* * *

From CNCC1(C)ONCC(=O)O1
* CN1C[C@]2(C)ONC[C@@]1(O)O2, Ea = 41.4 ± 0.8 kcal/mol; ΔE = 1.9 ± 0.8 kcal/mol
* C=C(CNC)ONCC(=O)O, Ea = 54.0 ± 0.8 kcal/mol; ΔE = 13.8 ± 0.8 kcal/mol
* CN/C=C(\C)ONCC(=O)O, Ea = 55.7 ± 0.8 kcal/mol; ΔE = 12.0 ± 0.8 kcal/mol
* CN/C=C(/C)ONCC(=O)O, Ea = 59.5 ± 0.8 kcal/mol; ΔE = 10.5 ± 0.8 kcal/mol
* CNCC1(C)ONC=C(O)O1, Ea = 71.0 ± 0.8 kcal/mol; ΔE = 23.5 ± 0.8 kcal/mol
* CNCC(C)(O)ONC=C=O, Ea = 76.6 ± 0.8 kcal/mol; ΔE = 31.9 ± 0.8 kcal/mol

* * *

From N=CC=C=O.O=C1OON1/C=C\F
* O=C1/C=C/NC(F)/C=N/C(=O)OO1, Ea = 15.3 ± 0.9 kcal/mol; ΔE = -54.9 ± 0.9 kcal/mol

* * *

From CCC#CC(C)(C)CC
* C=C.CCC=C=C(C)C, Ea = 60.5 ± 0.4 kcal/mol; ΔE = 26.9 ± 0.4 kcal/mol
* C#CCC.C=C(C)CC, Ea = 101.6 ± 0.4 kcal/mol; ΔE = 26.6 ± 0.4 kcal/mol
* CC/C=C1/CC1(C)CC, Ea = 104.5 ± 0.5 kcal/mol; ΔE = 6.3 ± 0.4 kcal/mol
* C#CC(C)(C)CC.C=C, Ea = 114.0 ± 0.4 kcal/mol; ΔE = 29.6 ± 0.4 kcal/mol
* CCC#CCC(C)CC, Ea = 121.5 ± 0.4 kcal/mol; ΔE = 1.3 ± 0.4 kcal/mol

* * *

From Bn1cc[nH]os1
* B/[N+](=C/C=N)S[O-], Ea = 6.0 ± 0.5 kcal/mol; ΔE = -12.7 ± 2.1 kcal/mol
* O=S1C2C=[NH+][BH2-]N21, Ea = 10.4 ± 0.5 kcal/mol; ΔE = -35.5 ± 0.5 kcal/mol
* O=[NH+]/C=C\N1[BH2-]S1, Ea = 13.5 ± 0.5 kcal/mol; ΔE = 1.2 ± 0.5 kcal/mol